[R]CC(=O)OCC=C: computed barriers for 14 substituents R (electronic energies, gas phase; products apart; closed-shell steps only; lowest routes found; machine-learned potential)

R = oxiranyl: C=CCOC(=O)CC1CO1 → C=C=C.O=C(O)CC1CO1

| R | barrier (kcal/mol) | reaction energy (kcal/mol) |
|---|---|---|
| bromo | 63.6 ± 0.6 | 25.3 ± 0.6 |
| oxiranyl | 65.3 ± 0.4 | 24.8 ± 0.4 |
| methylthio | 66.1 ± 0.7 | 25.1 ± 0.6 |
| trifluoromethoxy | 64.6 ± 0.8 | 25.4 ± 0.8 |
| methoxymethyl | 65.6 ± 0.4 | 24.5 ± 0.4 |
| fluoro | 64.5 ± 0.6 | 25.1 ± 0.6 |
| trimethylsilyl | 65.9 ± 0.8 | 25.0 ± 0.8 |
| fluoromethyl | 65.7 ± 0.6 | 24.9 ± 0.6 |
| difluoromethyl | 65.5 ± 0.7 | 25.2 ± 0.7 |
| methylsulfinyl | 66.1 ± 0.7 | 22.5 ± 0.7 |
| isopropyl | 65.7 ± 0.4 | 24.7 ± 0.4 |
| H | 65.2 ± 0.3 | 24.6 ± 0.3 |
| amino | 65.8 ± 0.6 | 24.7 ± 0.6 |
| hydroxymethyl | 68.3 ± 0.4 | 24.9 ± 0.4 |